Isomers, calculated energies in kJ/mol (gas phase, electronic energies; best shapes found; ±3 kJ/mol)

CCC/C(C=C=C=S)=N\CCl  0
CCC/C(C#CC=S)=N\CCl  25
CCCC(=C=C=C=S)NCCl  29

---

CC(=N)C1(C)C=NCC1  0
C=C(N)C1(C)C=NCC1  17
C[C@]12CCN[C@H]1CC2=N  40
C[C@]1(N)[C@@H]2N=CC[C@@]21C  52
[CH-]=C([NH3+])C1(C)C=NCC1  310